Partners for O=C(Cl)CF: lowest computed barriers found (gas phase, electronic energies; relative to the pair in contact; products in contact; closed-shell steps only; from a machine-learned potential, ±0.6 kcal/mol)

- nitrite → O=NOC(=O)CF.[Cl-] (barrier 2 kcal/mol, reaction energy -4 kcal/mol)
- cyanomethanide → CC#N.[O-]/C(Cl)=C/F (barrier 2 kcal/mol, reaction energy -22 kcal/mol)
- cyanide → C#N.[O-]/C(Cl)=C/F (barrier 8 kcal/mol, reaction energy -4 kcal/mol)
- bromide → O=C(Br)CF.[Cl-] (barrier 9 kcal/mol, reaction energy 6 kcal/mol)
- tert-butyl cation → C[O+]1C(C)(C)C1(Cl)CF (barrier 117 kcal/mol, reaction energy 17 kcal/mol)